Calculated reaction energies (gas phase, electronic energies; relative to separate molecules; products apart, ions in contact; from a machine-learned potential)

C=C1OC12CN2.C=CP(C)NC
* C=C1OC12CN2CCP(C)NC, energy change -22.8 ± 0.8 kcal/mol  (addition)

* * *

CCC[C@H]1C[C@@](O)(Br)C1
* Br.CCCC1CC(=O)C1, energy change +9.2 ± 0.6 kcal/mol  (loss of hydrogen bromide)
* CCCC(C)CC(=O)Br, energy change -19.1 ± 0.6 kcal/mol
* CCCC1C=C(Br)C1.O, energy change +20.7 ± 0.6 kcal/mol  (loss of water)

* * *

BO/N=C(\C)C(=O)SCC
* CCSC(=O)/C(C)=[N+]1\[BH2-]O1, energy change +10.0 ± 0.7 kcal/mol  (ring closure (ring of 3))
* BO/N=C(\C)C(O)=S.C=C, energy change +30.3 ± 0.7 kcal/mol  (loss of ethylene)
* B[O-].CC#N.CC[S+]=C=O, energy change +50.6 ± 2.1 kcal/mol

* * *

C=C1NPOC1(Cl)OC
* C=C(N=P)C(=O)OC.Cl, energy change +25.8 ± 0.7 kcal/mol  (loss of hydrogen chloride)
* C=C(N=P)C(=O)Cl.CO, energy change +40.0 ± 0.7 kcal/mol  (loss of methanol)
* C=O.CC1=C(Cl)OPN1, energy change +18.0 ± 0.7 kcal/mol  (loss of formaldehyde)
* CO/C(Cl)=C(/C)NP=O, energy change -13.5 ± 0.7 kcal/mol
* COC1(Cl)OP=[NH+][C-]1C, energy change +12.2 ± 0.6 kcal/mol  ([1,4] hydrogen shift)
* COC1(Cl)OPN=C1C, energy change -9.4 ± 0.6 kcal/mol  ([1,3] hydrogen shift)
* C=C(NPOC)C(=O)Cl, energy change -8.1 ± 0.6 kcal/mol
* C=C(N=P)C(O)(Cl)OC, energy change +29.9 ± 0.6 kcal/mol

* * *

C=NC1OCP1.NC#CC(N)F
* N=C=C(CN[C@@H]1OCP1)[C@@H](N)F, energy change -35.3 ± 0.8 kcal/mol  (addition)
* C=N[C@@H]1OCP1[C@@H]([C]N)[C@@H](N)F, energy change -14.5 ± 0.8 kcal/mol  (addition)
* NC(F)=C=C(N)CNC1OCP1, energy change -25.8 ± 0.8 kcal/mol  (addition)

* * *

C1[C@H]2C[C@@H]1[SiH2]2.CN=C=C(O)S
* CN1[SiH2][C@H]2C[C@H](C2)/C1=C(/O)S, energy change -80.3 ± 0.8 kcal/mol

* * *

C[C@@]1(Cl)C(=O)CC[Si@H]1Br
* C/C(Cl)=C1/CC[SiH](Br)O1, energy change -15.9 ± 0.6 kcal/mol  ([1,3] shift of a group)
* C=C1C(=O)CC[SiH]1Br.Cl, energy change +17.1 ± 0.6 kcal/mol  (loss of hydrogen chloride)
* CC1=[Si](Br)CCC1=O.Cl, energy change +29.6 ± 0.6 kcal/mol  (loss of hydrogen chloride)
* C[C@@]1(Cl)C(O)=CC[Si@H]1Br, energy change +7.5 ± 0.6 kcal/mol  ([1,3] hydrogen shift)
* Br.CC1(Cl)[SiH]=CCC1=O, energy change +80.8 ± 0.6 kcal/mol  (loss of hydrogen bromide)

* * *

CS[C@@]1(Br)C[C@H](C)C=C1C
* C=S.CC1=C(Br)CC(C)C1, energy change +28.1 ± 0.7 kcal/mol
* CC1=CC(C)=C(Br)C1.CS, energy change +19.7 ± 0.7 kcal/mol  (loss of methanethiol)